Calculated relative energies of isomers, kcal/mol (gas phase, electronic energies; best shapes found; machine-learned potential, ±0.8 kcal/mol)

isomer,energy
C=C(/C=C(\C)Cl)O[SiH](C)CC,0.0
C=C(/C=C(\C)Cl)O[SiH2]C(C)C,12.4
C[C@@H]1O/C(=C\[C@@H](C)Cl)C[Si@H]1C,19.7
C/C(Cl)=C\[C@@]1(C)O[C@@H](C)[Si@@H]1C,41.7
C=C(/C=C(\C)Cl)OC(C)[SiH2]C,43.3
C=C(Cl)/C=C(\C)OC(C)[SiH2]C,45.7
C[SiH2][C@@H](C)OC1=C[C@@](C)(Cl)C1,47.2